Isomers by computed energy, eV (gas phase, no zero-point energy; best shapes found; ±0.018 eV)

C=C(Cl)C=O < O=C/C=C\Cl < C=C1OC1Cl < OC1C=C1Cl
0.00, 0.02, 1.31, 1.77

---

CCCC(CCN)C(C)=O < CCO[C@H](C)[C@@H]1CCNC1 < C=C(CCN)C(C)OCC
0.00, 0.57, 0.95

---

C=CC1=CC(C)=CC1O < C=CC1C=C(C)C=C1O < C=C/C=C/C(C)=C\C=O < C=CC1(O)C=CC(C)=C1 < C/C=C1/C=C(C)[C@H]2O[C@@H]12 < C=C[C@]12C=C(C)C[C@H]1O2
0.00, 0.02, 0.16, 0.22, 0.54, 0.59

---

C[C@@H](CCC(=O)O)[C@H](C)F < C[C@H]1CC[C@H](O)O[C@@]1(C)F < CC[C@H](C)[C@](C)(F)OC=O < C[C@@H](CCC=O)[C@@](C)(O)F
0.00, 0.24, 0.47, 0.70

---

C[C@H]1[C@H](C)C(C)(C)C1(C)C < C=C(C)C(C)(C)C(C)CC < CC[C@H](C)[C@@]1(C)CC1(C)C
0.00, 0.14, 0.32

---

O[C@]1(Br)NOC[C@@H]1F < NOCC(F)C(=O)Br < NOC/C(F)=C(\O)Br < [NH3+]O[CH-]C(F)C(=O)Br
0.00, 0.01, 0.71, 2.68